Calculated reaction path (gas phase, no zero-point energy; from a machine-learned potential, ±3 kJ/mol)

CO[C@]1(F)C[C@@H](S)OC(F)=N1 → COC(F)(CC=S)NC(=O)F

18
reactant, positions in Å
C 1.86 -0.09 2.07
O 1.62 0.25 0.70
C 0.43 -0.18 0.20
F 0.38 -1.57 0.27
C 0.38 0.24 -1.26
C -1.04 0.21 -1.80
S -1.73 -1.42 -2.14
O -1.90 0.97 -0.91
C -1.64 0.82 0.38
F -2.62 1.35 1.07
N -0.67 0.29 0.99
H 1.04 0.24 2.70
H 2.77 0.43 2.34
H 2.00 -1.16 2.17
H 0.75 1.26 -1.31
H 1.03 -0.40 -1.85
H -1.11 0.74 -2.74
H -1.20 -2.05 -1.09

18
transition state, 156 kJ/mol above the reactant
C 1.56 0.02 2.07
O 1.40 0.33 0.69
C 0.44 -0.40 0.04
F 0.83 -1.74 0.02
C 0.45 0.09 -1.43
C -0.91 0.10 -2.02
S -1.96 -1.18 -1.80
O -1.45 1.49 -0.47
C -1.54 0.69 0.46
F -2.59 0.83 1.28
N -0.83 -0.41 0.70
H 0.69 0.35 2.64
H 2.44 0.56 2.39
H 1.70 -1.05 2.21
H 0.87 1.09 -1.46
H 1.07 -0.59 -1.99
H -1.14 0.79 -2.81
H -1.48 -1.25 -0.38

18
product, -26 kJ/mol relative to the reactant
C 1.66 -0.05 1.84
O 1.40 0.25 0.47
C 0.33 -0.38 -0.09
F 0.54 -1.74 -0.12
C 0.23 0.14 -1.51
C -0.84 -0.42 -2.40
S -2.03 -1.45 -2.05
O -1.00 2.04 0.70
C -1.45 0.96 0.90
F -2.68 0.79 1.42
N -0.88 -0.25 0.70
H 0.88 0.37 2.48
H 2.61 0.43 2.06
H 1.74 -1.12 1.99
H 0.10 1.23 -1.46
H 1.20 -0.03 -1.99
H -0.77 -0.04 -3.42
H -1.50 -1.04 0.64

Bond lengths, start to saddle to product (Å; atoms in order): C6–O8 1.45, 2.14, 3.96; S7–H18 1.34, 1.51, 2.77; N11–H18 3.17, 1.52, 1.01


C/C=N\C(F)=C(/F)Br → C=C/N=C(/F)C(F)Br ([1,5] hydrogen shift)

12
reactant, positions in Å
C 0.22 0.93 1.28
C 0.93 -0.35 1.01
N 0.96 -1.04 -0.07
C 0.22 -0.67 -1.18
F 0.92 -0.71 -2.31
C -1.10 -0.47 -1.24
F -1.84 -0.47 -0.13
Br -2.06 -0.26 -2.81
H -0.69 0.73 1.85
H 0.85 1.58 1.87
H -0.06 1.43 0.35
H 1.53 -0.76 1.82

12
transition state, 157 kJ/mol above the reactant
C 0.76 0.38 1.15
C -0.58 0.83 1.07
N -1.46 0.44 0.14
C -1.03 -0.21 -0.91
F -1.77 -0.07 -2.01
C 0.27 -0.79 -1.05
F 0.53 -1.87 -0.27
Br 0.97 -1.05 -2.79
H 0.96 -0.67 1.34
H 1.43 1.05 1.68
H 0.92 0.16 -0.18
H -0.91 1.67 1.66

12
product, -28 kJ/mol relative to the reactant
C 0.34 0.62 1.82
C -0.35 1.16 0.81
N -1.27 0.45 0.01
C -0.90 -0.44 -0.79
F -1.82 -1.10 -1.47
C 0.49 -0.88 -1.14
F 0.59 -2.23 -1.06
Br 0.89 -0.31 -2.94
H 0.26 -0.43 2.06
H 0.96 1.24 2.44
H 1.23 -0.42 -0.49
H -0.32 2.22 0.60

Changing bonds at start, saddle and product (Å; atoms numbered as listed): C1–H11 1.09, 1.36, 2.68; C6–H11 2.69, 1.45, 1.08